Computed reactions, easiest found (gas phase, electronic energies; products apart; closed-shell steps only)

O=S(=O)(Cl)Cc1ccc(C(F)(F)F)cc1

| product | reaction energy (kcal/mol) | barrier (kcal/mol) | kind |
|---|---|---|---|
| O=S(O)(Cl)=Cc1ccc(C(F)(F)F)cc1 | 41.3 ± 1.1 | 70.7 ± 1.1 | [1,3] hydrogen shift |

C[C@H](N)S/C(F)=C1\CN[C@H]1N

| product | reaction energy (kcal/mol) | barrier (kcal/mol) | kind |
|---|---|---|---|
| CC=N.N[C@@H]1NC[C@H]1C(F)=S | 7.4 ± 0.8 | 31.8 ± 0.8 |  |
| C=CN.N[C@@H]1NC[C@@H]1C(F)=S | 11.9 ± 0.8 | 37.1 ± 0.8 |  |
| CC=N.NC1NC/C1=C(/F)S | 21.6 ± 0.8 | 39.0 ± 0.8 |  |
| CC(N)S/C(F)=C(/C=N)CN | -13.6 ± 0.8 | 56.0 ± 0.8 |  |
| CC(N)S/C(F)=C1/C=NC1.N | 15.7 ± 0.8 | 59.8 ± 0.8 | loss of ammonia |

CC(C)NO

| product | reaction energy (kcal/mol) | barrier (kcal/mol) | kind |
|---|---|---|---|
| CC(C)=N.O | -28.3 ± 0.3 | 61.9 ± 0.4 | loss of water |
| CNC(C)O | -29.1 ± 0.3 | 83.6 ± 0.4 |  |
| C.C/C=N/O | 7.5 ± 0.3 | 100.2 ± 0.4 | loss of methane |

C/C=C(/ON)N(F)OC

| product | reaction energy (kcal/mol) | barrier (kcal/mol) | kind |
|---|---|---|---|
| C=C/C(=N/OC)ON.F | -38.5 ± 0.7 | 24.2 ± 0.7 | loss of hydrogen fluoride |
| CO/N=C(/ON)C(C)F | -51.3 ± 0.6 | 25.5 ± 2.1 | [1,3] shift of a group |
| C=C/C(=N\OC)ON.F | -40.6 ± 0.6 | 30.7 ± 0.7 | loss of hydrogen fluoride |
| C=O.CC/C(=N\F)ON | -30.4 ± 0.7 | 34.5 ± 0.7 | loss of formaldehyde |

CC1(F)CCO/C(=N\PN)O1

| product | reaction energy (kcal/mol) | barrier (kcal/mol) | kind |
|---|---|---|---|
| C[C@]1(F)CCO[C@H](/N=P\N)O1 | -3.7 ± 0.8 | 43.4 ± 0.8 | [1,3] hydrogen shift |

N/C(=C/F)SS

| product | reaction energy (kcal/mol) | barrier (kcal/mol) | kind |
|---|---|---|---|
| NC(CF)=S=S | -13.3 ± 0.4 | 31.1 ± 0.5 | [1,4] hydrogen shift |
| FC=C=S=S.N | 41.0 ± 0.4 | 45.5 ± 0.4 | loss of ammonia |
| N[C]C(F)SS | 25.5 ± 0.4 | 51.3 ± 0.4 | [1,2] shift of a group |
| NC(=S)C(F)S | -16.0 ± 0.4 | 51.3 ± 2.0 | [1,3] shift of a group |
| N=C(CF)SS | -9.4 ± 0.4 | 57.4 ± 0.4 | [1,3] hydrogen shift |
| N=C=CF.SS | 36.1 ± 0.4 | 71.0 ± 0.5 |  |

C[C@]12C[C@H]1NCPOO2

| product | reaction energy (kcal/mol) | barrier (kcal/mol) | kind |
|---|---|---|---|
| CC(=O)CC1NCPO1 | -80.5 ± 0.6 | 5.5 ± 2.1 |  |

C[NH+](CC1=CC1)[BH-]1OC(F)C1=O

| product | reaction energy (kcal/mol) | barrier (kcal/mol) | kind |
|---|---|---|---|
| CN(BOC(F)C=O)CC1=CC1 | -28.8 ± 0.8 | 46.5 ± 0.9 |  |